Calculated relative energies of isomers, kcal/mol (gas phase, electronic energies; best shapes found; from a machine-learned potential, ±0.6 kcal/mol)

C[C@H]1C[C@H](F)[C@@]2(CS2)C1 < C[C@@H]1C/C(=C/S)[C@@H](F)C1 ≈ C[C@@H]1C=C(CS)[C@@H](F)C1
0, 1, 1

---

CC1SC=NCS1 ≈ CC1(S)C=NCS1 < C=NCSC(C)=S < C=NCSC(=C)S
0, 0, 14, 26

---

CC1(C)CCSC1=S < CC1(C)CCC12SS2 < CC1(C)CC=C1SS < CC1(C)CCC1=S=S
0, 25, 31, 32

---

C/N=C/C(O)=S < N=C/C=C(/O)S < OC1=CNCS1 ≈ O=C(S)C1CN1 < OC(=S)C1CN1 < C=[NH+]/C=C(/O)[S-] < C=[NH+]/C=C(\O)[S-] < O/C(S)=C1/CN1 < O[C@]1(S)[C@@H]2CN21
0, 8, 9, 9, 12, 13, 17, 40, 43

---

CC1SC1=N < CC=C=NS < C/C=C1/NS1 < C[C@H]1[C@H]2SN12 < CC=C=[NH+][S-]
0, 18, 23, 35, 36

---

O=C1NC1/C=C/C=S < O=C1N[C@H]1[C@H]1CC1=S < OC1=N[C@H]1[C@H]1CC1=S
0, 20, 28

---

[S-]C/[NH+]=c1/cc[nH]nc1 < C1=CC2=NCSN(C2)N1 < C1=NN2CC(=C1)NCS2 < C=C1/C=C\N=N\SCN1 < C1=C2[CH-][N+](=NC1)SCN2
0, 20, 23, 28, 69

---

CC1=NC(F)(SO)SC1 < CC1=CSC(F)(SO)N1 < CC(=C\S)/N=C(\F)SO < CC(C=S)/N=C(\F)SO < C[C@H]1C(=S)N1[C@@H](F)SO
0, 3, 18, 21, 41

---

CC(=O)SC=C=C(C=S)CO < C#C/C(=C\SSC(C)=O)CO < C#C[C@]1(CO)OC(=C)S[C@@H]1S < C#C[C@]1(C=S)CO[C@@](C)(S)O1 < C#CC(C=S)(CO)OC(C)=S
0, 2, 17, 22, 27

---

CB1SC(C)(Cl)C1(O)O < CB(C)SC(Cl)=C(O)O < C[B-](C)([OH2+])C(=O)C(=S)Cl < CB(C)C(O)(O)C(=S)Cl
0, 1, 15, 23